Calculated barriers for different R in [R]CC(=O)N=C (electronic energies, gas phase; closed-shell steps only; lowest routes found; ±0.6 kcal/mol)

R = cyanomethyl: C=NC(=O)CCC#N → C/N=C1/OC1CC#N

| R | barrier (kcal/mol) | reaction energy (kcal/mol) |
|---|---|---|
| 2-thienyl | 63.5 | 30.4 |
| cyclopropyl | 67.5 | 29.1 |
| isopropyl | 67.9 | 29.8 |
| ethynyl | 70.2 | 32.9 |
| 2-oxopropyl | 73.7 | 34.0 |
| cyanomethyl | 74.3 | 33.5 |
| difluoromethyl | 76.5 | 34.7 |
| methoxycarbonyl | 77.0 | 34.6 |
| dihydroxyboryl | 79.8 | 35.0 |